Computed reactions and their energies (gas phase, electronic energies; products apart, ions in contact; closed-shell steps only; machine-learned potential)

**N=C=C1OCN1O**
→ C=[N+](O)C([O-])=C=N: reaction energy -8 ± 2 kJ/mol
→ [NH+]#CC1OCN1[O-]: reaction energy +65 ± 2 kJ/mol

**C=C=NSCBr**
→ CC#N.S=CBr: reaction energy -65 ± 2 kJ/mol
→ C=S.N#CCBr: reaction energy -17 ± 2 kJ/mol

**NC1=CC1C(F)(F)F**
→ NC1=C(C(F)(F)F)C1: reaction energy +17 ± 2 kJ/mol
→ N=C/C=C\C(F)(F)F: reaction energy -107 ± 2 kJ/mol
→ N=C=CCC(F)(F)F: reaction energy -96 ± 2 kJ/mol
→ NC1(C(F)(F)F)C=C1: reaction energy +24 ± 2 kJ/mol
→ FC(F)F.N=C1C=C1: reaction energy +126 ± 2 kJ/mol
→ N=C1C=C1C(F)(F)F.[H][H]: reaction energy +185 ± 2 kJ/mol
→ F.NC1=CC1=C(F)F: reaction energy +169 ± 2 kJ/mol

**CSCc1ccc(C)cc1**
→ C=C1C=CC(C)=CC1.C=S: reaction energy +240 ± 3 kJ/mol
→ CC1=C[C@H]2CSC[C@@H]2C=C1: reaction energy +73 ± 3 kJ/mol

**C=C1C=C(C)C=CN1O**
→ Cc1cc[n+]([O-])c(C)c1: reaction energy -98 ± 3 kJ/mol
→ C=C1CC(C)=CC2ON12: reaction energy +72 ± 3 kJ/mol
→ C=C1CC2(C)C=CN1O2: reaction energy +74 ± 3 kJ/mol

**C=CC(C)(O)/C=C/N**
→ C[C@H]1[C@@H](C=N)[C@@]1(C)O: reaction energy +14 ± 2 kJ/mol
→ C=CC(=C)/C=C/N.O: reaction energy +42 ± 2 kJ/mol
→ CC1=C[C@H](N)C[C@@H]1O: reaction energy -67 ± 2 kJ/mol
→ C=C=C(C)/C=C/N.O: reaction energy +83 ± 2 kJ/mol
→ C#CN.C/C=C(/C)O: reaction energy +149 ± 2 kJ/mol
→ C=C.CC(=O)/C=C/N: reaction energy +20 ± 2 kJ/mol
→ C.C=CC(=O)/C=C/N: reaction energy 0 ± 2 kJ/mol

**CC1(F)OC1=O**
→ CC(=O)F.[C-]#[O+]: reaction energy -120 ± 2 kJ/mol
→ C=C(F)C(=O)O: reaction energy -84 ± 2 kJ/mol

**CB1[SiH2]CCS1**
→ CB1CCS[SiH2]1: reaction energy +42 ± 2 kJ/mol
→ C[BH-]1[SiH2]CC=[S+]1: reaction energy +139 ± 2 kJ/mol
→ C=C[SiH2]B(C)S: reaction energy +77 ± 2 kJ/mol
→ C=CSB(C)[SiH3]: reaction energy +114 ± 2 kJ/mol
→ CB1[SiH]=CCS1.[H][H]: reaction energy +198 ± 2 kJ/mol

**CC(=[OH+])OC(C)(C)C**
→ C.CC(=O)[O+]=C(C)C: reaction energy +88 ± 1 kJ/mol
→ C=C(O)[OH+]C(C)(C)C: reaction energy +152 ± 1 kJ/mol
→ CC(O)[O+]1CC1(C)C: reaction energy +153 ± 1 kJ/mol
→ CC(C)(C)/[O+]=C/CO: reaction energy +128 ± 1 kJ/mol
→ C=C(O)/[O+]=C(/C)CC.[H][H]: reaction energy +241 ± 1 kJ/mol
→ CC(=[OH+])CC(C)(C)O: reaction energy +9 ± 1 kJ/mol
→ CC(=[OH+])[O+](C)[C-](C)C: reaction energy +466 ± 9 kJ/mol

**C=COC(=O)C(=C)CC**
→ CCC(=C=O)CCC=O: reaction energy +31 ± 2 kJ/mol

**CC/C(Cl)=N/C(C)(N)O**
→ CC(=[NH2+])O.CCC#N.[Cl-]: reaction energy -82 ± 3 kJ/mol
→ CC=C=NC(C)(N)O.Cl: reaction energy +117 ± 3 kJ/mol
→ CC/C(Cl)=N/C(C)=N.O: reaction energy +37 ± 3 kJ/mol

**C#CC1=CC1Br**
→ BrC=C=C1C=C1: reaction energy +40 ± 2 kJ/mol
→ C=C=C1C=C1Br: reaction energy +52 ± 2 kJ/mol